Computed reactions, easiest found (gas phase, no zero-point energy; products apart; from a machine-learned potential, ±0.6 kcal/mol)

reaction, barrier, reaction energy (kcal/mol)
CCOC(C=N)SCN>>CCO/C=C/N.NC=S,42,7
CCOC(C=N)SCN>>CCO/C=C\N.NC=S,42,4
CCOC(C=N)SCN>>CCOCN.N=CC=S,45,18
CCOC(C=N)SCN>>CCO[C@@H]1SCN[C@H]1N,47,-16
CCOC(C=N)SCN>>CCSCN.N=CC=O,75,6